Easiest reactions found, calculated (gas phase, electronic energies; relative to separate molecules; machine-learned potential, ±0.7 kcal/mol)

{
 "reactant": "CS/C=C(/N)Br.O1[C@H]2[SiH2][C@@H]12",
 "reactions_kcal_mol": [
  {
   "product": "C[S+](/C=C(/N)Br)[SiH2]/C=C/[O-]",
   "barrier": 20.1,
   "reaction_energy": -55.0
  },
  {
   "product": "CS[C@H]1[SiH2][C@@H]2O[C@@H]2[C@@]1(N)Br",
   "barrier": 22.4,
   "reaction_energy": -72.2
  }
 ]
}